Lowest calculated barriers found (gas phase, electronic energies; reactants and products apart; closed-shell steps only; ±0.8 kcal/mol)

reaction, reaction energy, barrier (kcal/mol)
NC1=C(/N=C/Cl)CCNN1S>>N=C1/C(=N\CCl)CCNN1S,3.6,35.0
NC1=C(/N=C/Cl)CCNN1S>>C=C(/N=C/Cl)/C(N)=N/S.C=N,6.9,35.3
NC1=C(/N=C/Cl)CCNN1S>>NC1=C(/N=C/Cl)CC[NH2+]N1[S-],16.9,39.0
COSC#CCl.NC(=O)P1CC1>>CO[S+]=C=C(Cl)P1(=C(N)[O-])CC1,-3.4,12.9
CC(O)=C1C=CC(=[NH2+])C=C1>>CC(=O)C1C=CC(=[NH2+])C=C1,18.5,55.8
C[C@H]1C=N[C@H]1OO>>C/C=C\N=C\OO,-15.7,30.8
C[C@H]1C=N[C@H]1OO>>CC(C=N)/C=[O+]\[O-],16.0,46.4